Easiest reactions found, calculated (gas phase, electronic energies; relative to separate molecules; products apart, ions in contact; closed-shell steps only; machine-learned potential)

# CC(Br)C(N)N.CC1=NBON1
* C[C@H](Br)[C@H](N)N[C@@]1(C)NBON1, Ea = 38.8 ± 0.8 kcal/mol; ΔE -12.8 ± 0.8 kcal/mol

# C[C@@H](CN(C)C)[C@H](C)Cl
* C=CC(C)CN(C)C.Cl, Ea = 56.6 ± 0.6 kcal/mol; ΔE 22.2 ± 0.6 kcal/mol
* CC(C)C(Cl)CN(C)C, Ea = 68.0 ± 0.7 kcal/mol; ΔE 0.8 ± 0.6 kcal/mol

# C[C@H]1N=N[C@H]1O.N#C/C(Cl)=C/O
* CC1=NN(C(=N)/C(Cl)=C/O)C1O, Ea = 35.7 ± 0.8 kcal/mol; ΔE -21.6 ± 0.8 kcal/mol

# C/C=C/C(C)(C)C(C)=N
* C=C[C@H]1C(C)(C)[C@@]1(C)N, Ea = 57.4 ± 0.6 kcal/mol; ΔE 13.8 ± 0.6 kcal/mol
* C=C(N)C(C)(C)/C=C/C, Ea = 66.5 ± 0.6 kcal/mol; ΔE 3.4 ± 0.6 kcal/mol
* CCC1N=C(C)C1(C)C, Ea = 79.7 ± 0.6 kcal/mol; ΔE 4.4 ± 0.6 kcal/mol
* C/C=C/C(C)C.CC#N, Ea = 95.6 ± 0.7 kcal/mol; ΔE 5.3 ± 0.6 kcal/mol
* C.C/C=C/C(C)(C)C#N, Ea = 98.2 ± 0.6 kcal/mol; ΔE 2.6 ± 0.6 kcal/mol

# COC(C)(C)P(N)CF
* C=P(=N)C(C)(C)OC.F, Ea = 49.9 ± 0.7 kcal/mol; ΔE 28.3 ± 0.6 kcal/mol
* C=P(N)(F)C(C)(C)OC, Ea = 60.1 ± 0.7 kcal/mol; ΔE -14.1 ± 0.6 kcal/mol
* C=C(C)P(N)CF.CO, Ea = 62.1 ± 0.6 kcal/mol; ΔE 14.7 ± 0.7 kcal/mol
* COC1(C)CCP1N.F, Ea = 86.6 ± 0.7 kcal/mol; ΔE 4.1 ± 0.6 kcal/mol

# CC1(P)CC1=O.CCC1=NC1C
* CC[C@H]1[C@@H](C)N1P[C@]1(C)CC1=O, Ea = 50.0 ± 0.9 kcal/mol; ΔE -33.3 ± 0.8 kcal/mol
* CC[C-]1C(C)[NH+]1PC1(C)CC1=O, Ea = 65.3 ± 0.8 kcal/mol; ΔE 16.5 ± 0.8 kcal/mol

# C1=NCONC1.O=CC1OC1=O
* O=C[C@H]1O[C@]1(O)N1C=CNOC1, Ea = 40.4 ± 0.8 kcal/mol; ΔE -11.1 ± 0.8 kcal/mol
* O=C[C@H]1O[C@H]1O[C@@H]1CNOC=N1, Ea = 41.1 ± 0.9 kcal/mol; ΔE -14.5 ± 0.8 kcal/mol

# O=C=C(C([SiH3])=S)C(O)CO
* O=C/C(=C1\[SiH2]S1)C(O)CO, Ea = 22.3 ± 0.7 kcal/mol; ΔE -9.8 ± 0.7 kcal/mol
* O=C=C=C([SiH3])S.O=CCO, Ea = 39.3 ± 0.7 kcal/mol; ΔE 34.6 ± 0.7 kcal/mol
* O=C=C1[C@H](O)CO[C@@]1([SiH3])S, Ea = 43.4 ± 0.7 kcal/mol; ΔE 3.7 ± 0.7 kcal/mol
* O=C=C1[C@H](O)CO[C@]1([SiH3])S, Ea = 45.4 ± 0.7 kcal/mol; ΔE 5.7 ± 0.7 kcal/mol
* O=C1O[C@H](CO)[C@@H]1C([SiH3])=S, Ea = 71.6 ± 0.7 kcal/mol; ΔE -5.1 ± 0.7 kcal/mol
* O=C=C1[C@H](O)COS[C@H]1[SiH3], Ea = 73.1 ± 0.7 kcal/mol; ΔE 11.4 ± 0.7 kcal/mol

# BN(C)/C=C/C(=C)C
* BN(C)C1C=C(C)C1, Ea = 42.8 ± 0.6 kcal/mol; ΔE 13.7 ± 0.6 kcal/mol
* BNC.C#CC(=C)C, Ea = 100.5 ± 0.6 kcal/mol; ΔE 38.1 ± 0.6 kcal/mol
* BN1CC1C=C(C)C, Ea = 100.9 ± 0.6 kcal/mol; ΔE 19.2 ± 0.6 kcal/mol

# C1=CC=NN=1.CC1CPC1=S
* CC1CP=C1[S-].c1cc[nH][n+]#1, Ea = 1.9 ± 0.8 kcal/mol; ΔE -35.0 ± 2.1 kcal/mol

# C=C=C1C=NCN1
* C=CC1=NCN=C1, Ea = 55.1 ± 0.5 kcal/mol; ΔE -25.1 ± 0.5 kcal/mol
* C=NC1C(=C)C1=N, Ea = 61.0 ± 2.1 kcal/mol; ΔE 34.4 ± 0.5 kcal/mol
* C=Cc1cnc[nH]1, Ea = 64.4 ± 0.5 kcal/mol; ΔE -40.4 ± 0.5 kcal/mol
* [C-]#[N+]CNC=C=C, Ea = 75.9 ± 0.5 kcal/mol; ΔE 21.8 ± 0.5 kcal/mol
* C=C=C(C=N)N=C, Ea = 96.0 ± 0.5 kcal/mol; ΔE 13.8 ± 0.5 kcal/mol

# C=NC1OCP1.COC(=S)S
* COC(=S)SN(C)C1OCP1, Ea = 36.0 ± 0.8 kcal/mol; ΔE -9.6 ± 0.8 kcal/mol